Calculated reactions, lowest barriers found (gas phase, no zero-point energy; products apart; closed-shell steps only; from a machine-learned potential)

**CCC(C)=C=NCO**
1. C=O.CCC(C)C#N; activation energy 24.8 ± 0.6 kcal/mol, energy change -10.4 ± 0.6 kcal/mol  (loss of formaldehyde)
2. C=N/C(O)=C(/C)CC; activation energy 58.4 ± 0.6 kcal/mol, energy change -11.2 ± 0.6 kcal/mol  ([1,3] shift of a group)

**C[SiH]1O/C1=C(/O)C#CS**
1. C[SiH]1O/C1=C(/O)C=C=S; activation energy 41.6 ± 0.6 kcal/mol, energy change -16.2 ± 0.6 kcal/mol
2. C[Si@@H]1O[C@@H]1C(=O)C#CS; activation energy 47.9 ± 0.6 kcal/mol, energy change -15.3 ± 0.6 kcal/mol  ([1,3] hydrogen shift)
3. C[SiH]1O/C1=C(/[O-])C=C=[SH+]; activation energy 71.7 ± 2.1 kcal/mol, energy change +31.5 ± 2.1 kcal/mol  ([1,3] hydrogen shift)

**N[C@@H]1/C(=C(\F)C(F)=C=O)[C@H]1O**
1. N/C=C1\C(F)=C(F)C(=O)C1O; activation energy 17.1 ± 0.9 kcal/mol, energy change -61.8 ± 0.8 kcal/mol  ([1,5] shift of a group)
2. NC1C=C1/C(F)=C(/F)C(=O)O; activation energy 26.0 ± 0.8 kcal/mol, energy change -23.8 ± 0.8 kcal/mol  ([1,5] shift of a group)
3. NC1C(O)=C1/C(F)=C(/F)C=O; activation energy 38.6 ± 0.8 kcal/mol, energy change -11.1 ± 0.8 kcal/mol  ([1,5] hydrogen shift)
4. N[C@@H]1C2=C(F)[C@@H](F)C(=O)O[C@H]21; activation energy 57.0 ± 0.8 kcal/mol, energy change -26.4 ± 0.8 kcal/mol

**C=C1CCP2CC1C2**
1. C=CC(=C)CCP=C; activation energy 53.8 ± 2.1 kcal/mol, energy change +23.3 ± 0.6 kcal/mol
2. C=C1CC=PCC1C; activation energy 62.7 ± 2.1 kcal/mol, energy change +2.0 ± 0.6 kcal/mol

**NN(S)S/N=C(\O)CO**
1. [NH3+]N([S-])S/N=C(\O)CO; activation energy 34.6 ± 0.6 kcal/mol, energy change +21.8 ± 0.6 kcal/mol  ([1,3] hydrogen shift)
2. N/N=S(S)/N=C(\O)CO; activation energy 48.2 ± 2.1 kcal/mol, energy change +2.0 ± 0.6 kcal/mol  ([1,2] shift of a group)

**N#CSC#COC(=O)C1CC1**
1. C=C(C)C(=O)OC#CSC#N; activation energy 77.3 ± 2.2 kcal/mol, energy change -6.2 ± 0.8 kcal/mol

**CC1=N[C@@H](C)[C@]1(C)O**
1. C/C=N/C(C)=C(\C)O; activation energy 31.4 ± 0.6 kcal/mol, energy change -5.6 ± 0.6 kcal/mol  (ring opening)
2. C[C@@H]1N[C@@]2(C)O[C@@]12C; activation energy 71.2 ± 0.6 kcal/mol, energy change +14.4 ± 0.6 kcal/mol
3. C=C1N[C@@H](C)[C@]1(C)O; activation energy 74.4 ± 0.6 kcal/mol, energy change +4.4 ± 0.6 kcal/mol  ([1,3] hydrogen shift)
4. CC/N=C(/C)C(C)=O; activation energy 74.9 ± 0.6 kcal/mol, energy change -8.7 ± 0.6 kcal/mol

**OCCC#CC(O)=S**
1. O=C(S)C#CCCO; activation energy 29.4 ± 0.6 kcal/mol, energy change -1.5 ± 0.6 kcal/mol  ([1,3] hydrogen shift)
2. C=C=CC(O)=S.C=O; activation energy 51.1 ± 0.6 kcal/mol, energy change +16.1 ± 0.6 kcal/mol  (loss of formaldehyde)
3. OCC=C=C=C(O)S; activation energy 54.7 ± 0.6 kcal/mol, energy change +21.7 ± 0.6 kcal/mol  ([1,5] hydrogen shift)
4. O=C1S/C1=C\CCO; activation energy 61.9 ± 0.6 kcal/mol, energy change -3.8 ± 0.6 kcal/mol
5. C#CCCO.O=C=S; activation energy 67.9 ± 0.6 kcal/mol, energy change -10.1 ± 0.6 kcal/mol
6. OCCC(O)=C=C=S; activation energy 71.6 ± 0.6 kcal/mol, energy change +0.5 ± 0.6 kcal/mol  ([1,3] shift of a group)